Loss of methane: 10 computed examples (gas phase, no zero-point energy; products apart; closed-shell steps only; machine-learned potential)

(barrier, reaction energy; kcal/mol)
CS/C(C)=C\C[SiH3] | C.CC(=S)/C=C\[SiH3] | 66 ± 1 | 18 ± 1
CC/C=C(/C)CC#N | C.C=C/C(C)=C/C#N | 79 ± 1 | 14 ± 1
CC/C(CN)=C(\C)F | C.C=C(F)C(=C)CN | 82 ± 2 | 20 ± 1
CCN(P)C/C=C/C(C)(C)O | C.CCN(P)C/C=C/C(C)=O | 85 ± 1 | 6 ± 1
CC(=O)NCOC=O | C.O=C=NCOC=O | 90 ± 1 | 19 ± 1
CO[Si](C)(CSC)C(C)=N | C.CO/[Si](=C\SC)C(C)=N | 91 ± 1 | 49 ± 1
C[C@]1(O)CO[C@@H](CN)OC1 | C.NCC1OCC(=O)CO1 | 94 ± 1 | 17 ± 1
CC(O)C1(N)CCC1 | C.NC1(C=O)CCC1 | 97 ± 2 | 14 ± 1
C/C=C(\C)[Si](C)(C)SCC | C.C=C/C(C)=[Si](/C)SCC | 100 ± 1 | 50 ± 1
CCC(=O)C(C)NC(C)C | C.C/C=N/C(C)C(=O)CC | 103 ± 1 | 12 ± 1